Loss of methanethiol, calculated (gas phase, no zero-point energy; products apart; closed-shell steps only; from a machine-learned potential)

(reaction energy, barrier; kcal/mol)
CC/C=C(\NC)SC>>CCC=C=NC.CS  26.7 ± 0.6  62.8 ± 0.6
CS[C@@]1(S)O[C@]1(C)F>>CC1(F)OC1=S.CS  20.1 ± 0.6  41.5 ± 0.6
CC[C@@H]1CCCN[C@@]1(O)SC>>CCC1CCCN=C1O.CS  7.9 ± 0.8  42.6 ± 0.8
CN[C@@H](SC)[C@@H](C)CN>>C/N=C/C(C)CN.CS  15.5 ± 0.6  40.9 ± 0.7
CCC=C=C(N)SC>>CCC=C=C=N.CS  27.9 ± 0.6  62.1 ± 2.1
CC[C@@H](NC)[C@](F)(CC)SC>>CC/C(F)=C(/CC)NC.CS  19.8 ± 0.8  73.0 ± 2.1
C=C(SC)C(C)(C)CS>>C#CC(C)(C)CS.CS  37.3 ± 0.6  88.1 ± 0.7
CS/C(N)=C/C(C)ON>>CC(C=C=N)ON.CS  30.6 ± 0.6  68.8 ± 0.6